Easiest reactions found, calculated (gas phase, no zero-point energy; reactants and products apart; machine-learned potential)

# C1=CC(c2cccs2)CC1.Cl

| product | reaction energy (eV) | barrier (eV) |
|---|---|---|
| Cl[C@@H]1C=C([C@@H]2C=CCC2)SC1 | 0.00 ± 0.03 | 1.37 ± 0.04 |
| Cl[C@@H]1CC[C@H](c2cccs2)C1 | -0.78 ± 0.03 | 1.51 ± 0.03 |
| Cl[C@@H]1C=C[C@@H]([C@@H]2C=CCC2)S1 | 0.19 ± 0.03 | 1.55 ± 0.03 |
| Cl[C@@H]1CCC[C@@H]1c1cccs1 | -0.76 ± 0.03 | 1.58 ± 0.03 |

# BrC1C=CCC1.Cl

| product | reaction energy (eV) | barrier (eV) |
|---|---|---|
| Cl[C@@H]1CC[C@@H](Br)C1 | -0.72 ± 0.02 | 1.54 ± 0.02 |
| Cl[C@@H]1CCC[C@H]1Br | -0.75 ± 0.02 | 1.55 ± 0.02 |

# C=CO.FCC1C=CCC1

| product | reaction energy (eV) | barrier (eV) |
|---|---|---|
| O=CC[C@@H]1CC[C@H](CF)C1 | -1.32 ± 0.03 | 1.30 ± 0.03 |
| C[C@@H](O)[C@H]1C=CC[C@@H]1CF | -1.07 ± 0.03 | 1.68 ± 0.03 |
| C[C@@H](O)[C@H]1C=C(CF)CC1 | -1.10 ± 0.03 | 1.68 ± 0.03 |
| C[C@@H](O)[C@@H]1C=C(CF)CC1 | -1.09 ± 0.03 | 1.77 ± 0.03 |
| C[C@@H](O)[C@@H]1CC=C[C@H]1CF | -1.04 ± 0.03 | 3.75 ± 0.03 |

# C=CSC(C)=C=C=CC

| product | reaction energy (eV) | barrier (eV) |
|---|---|---|
| CC#C/C(=C\C)CC=S | -0.51 ± 0.03 | 0.96 ± 0.03 |
| C=CSC(=C)C#CCC | -0.21 ± 0.03 | 2.74 ± 0.03 |

# C1=CCCC1.FB(F)F

| product | reaction energy (eV) | barrier (eV) |
|---|---|---|
| FB(F)[C@@H]1CCC[C@@H]1F | 0.71 ± 0.03 | 1.32 ± 0.03 |
| F.FB(F)C1=CCCC1 | 1.14 ± 0.03 | 2.16 ± 0.03 |
| FB(F)[C@@H]1CC[C@H](F)C1 | 0.72 ± 0.03 | 2.28 ± 0.03 |
| F.FB(F)C1C=CCC1 | 1.35 ± 0.03 | 2.60 ± 0.03 |
| F.FB(F)C1CC=CC1 | 1.36 ± 0.03 | 2.61 ± 0.03 |

# C=C=C(O)C(=N)C=C

| product | reaction energy (eV) | barrier (eV) |
|---|---|---|
| C=C=C([O-])C(=[NH2+])C=C | 0.68 ± 0.03 | 0.77 ± 0.03 |
| C=CC(=N)C(=O)C=C | -0.78 ± 0.02 | 2.34 ± 0.02 |
| C=CC#N.CC#CO | 0.90 ± 0.02 | 2.38 ± 0.03 |
| C#C/C(O)=C(\N)C=C | 0.25 ± 0.02 | 2.48 ± 0.02 |

# C#C/C=C/[SiH](S)O[SiH3]

| product | reaction energy (eV) | barrier (eV) |
|---|---|---|
| C#CC=C.[SiH3]O[SiH]=S | 1.08 ± 0.02 | 2.07 ± 0.02 |
| C=C=C[C@@H]1S[Si@H]1O[SiH3] | 0.35 ± 0.02 | 2.09 ± 0.02 |
| C=C=C[C@@H]1S[Si@@H]1O[SiH3] | 0.35 ± 0.02 | 2.15 ± 0.03 |
| C#CC[C@@H]1S[Si@H]1O[SiH3] | 0.43 ± 0.02 | 2.60 ± 0.02 |
| S[SiH]1CC=C=C[SiH2]O1 | -1.08 ± 0.03 | 2.81 ± 0.03 |
| C#C[C@@H]1C[Si@@H](S)O[SiH2]1 | -0.83 ± 0.02 | 2.99 ± 0.03 |

# C=P.COC(=O)C1C=CCC1

| product | reaction energy (eV) | barrier (eV) |
|---|---|---|
| COC(=O)C1=CC(PC)CC1 | -1.37 ± 0.03 | 0.86 ± 0.03 |
| COC(=O)C1=CC(CP)CC1 | -1.19 ± 0.03 | 0.93 ± 0.03 |
| COC(=O)[C@@H]1CC=C[C@H]1CP | -1.10 ± 0.03 | 0.95 ± 0.03 |
| C=P[C@@H]1CC[C@@H](C(=O)OC)C1 | -1.13 ± 0.03 | 1.41 ± 0.03 |
| COC(=O)[C@@H]1C=CC[C@@H]1PC | -1.19 ± 0.03 | 3.05 ± 0.03 |

# [O-]C#CC1=C=CN=[S+]1

| product | reaction energy (eV) | barrier (eV) |
|---|---|---|
| O=C=C1C2=C1SN=C2 | -0.25 ± 0.09 | 0.38 ± 0.09 |
| O=C=C=C=C=CN=S | 0.05 ± 0.09 | 0.73 ± 0.09 |

# CN.COC(=O)C1C=CCC1

| product | reaction energy (eV) | barrier (eV) |
|---|---|---|
| CN[C@@](O)(OC)[C@@H]1C=CCC1 | 0.15 ± 0.03 | 1.75 ± 0.03 |
| CN[C@@H]1CCC[C@H]1C(=O)OC | -0.80 ± 0.03 | 2.32 ± 0.03 |
| COC(=O)[C@@H]1CC[C@H](N)[C@@H]1C | -1.05 ± 0.03 | 3.47 ± 0.03 |

# NC[C@@H](C=S)[C@H](O)F

| product | reaction energy (eV) | barrier (eV) |
|---|---|---|
| NC/C=C\S.O=CF | 0.56 ± 0.02 | 1.65 ± 0.02 |
| N=C[C@@H](CS)[C@H](O)F | -0.02 ± 0.02 | 2.02 ± 0.03 |
| NC/C(=C\S)C(O)F | -0.02 ± 0.02 | 2.05 ± 0.02 |
| F.NCC(C=O)C=S | 0.66 ± 0.02 | 2.10 ± 0.02 |
| NC/C(C=S)=C\F.O | 0.92 ± 0.02 | 3.03 ± 0.02 |
| NC[C@H]1CSO[C@@H]1F | 0.22 ± 0.02 | 3.53 ± 0.03 |

# CCC1C=CCC1.O=[N+]([O-])O

| product | reaction energy (eV) | barrier (eV) |
|---|---|---|
| CC[C@@H]1CC[C@H]2ON(O)O[C@@H]12 | -0.52 ± 0.03 | 1.27 ± 0.03 |
| CC[C@@H]1CC[C@@H]2ON(O)O[C@H]12 | -0.63 ± 0.03 | 1.33 ± 0.03 |
| CCC1CCC=CO1.O=NO | -1.12 ± 0.03 | 3.98 ± 0.09 |